Calculated reactions, lowest barriers found (electronic energies, gas phase; reactants and products apart; machine-learned potential)

C/C=C/C(F)(F)F.Nc1ccccc1
  C[C@H](CC(F)(F)F)[C@@H]1C=CC=CC1=N   energy change +2.2 ± 1.0 kcal/mol; barrier 37.8 ± 1.0 kcal/mol
  C[C@H](CC(F)(F)F)[C@H]1C=CC=CC1=N   energy change +2.1 ± 1.0 kcal/mol; barrier 42.7 ± 1.0 kcal/mol
  C=C[C@H]([C@@H]1C=CC=C[C@H]1N)C(F)(F)F   energy change +18.5 ± 1.0 kcal/mol; barrier 58.0 ± 1.0 kcal/mol


C#CC/C=C/C=C.P
  C#CCC(P)/C=C\C   energy change -21.4 ± 0.6 kcal/mol; barrier 33.9 ± 0.6 kcal/mol
  C#CCC/C=C\CP   energy change -21.3 ± 0.6 kcal/mol; barrier 36.6 ± 2.1 kcal/mol
  C#CCC(P)CC=C   energy change -19.3 ± 0.6 kcal/mol; barrier 51.8 ± 0.6 kcal/mol
  C=C/C=C/CC(=C)P   energy change -36.7 ± 0.6 kcal/mol; barrier 51.9 ± 0.6 kcal/mol


Br.C=C/C=C\[N+](=O)[O-]
  C=CC(Br)/C=[N+](\[O-])O   energy change -6.1 ± 0.6 kcal/mol; barrier 25.1 ± 0.6 kcal/mol
  C/C=C\C(Br)[N+](=O)[O-]   energy change -14.9 ± 0.6 kcal/mol; barrier 32.6 ± 0.6 kcal/mol
  O=[N+]([O-])C/C=C/CBr   energy change -19.1 ± 0.6 kcal/mol; barrier 39.3 ± 0.6 kcal/mol
  CC(Br)/C=C\[N+](=O)[O-]   energy change -18.1 ± 0.6 kcal/mol; barrier 40.0 ± 0.6 kcal/mol
  O=[N+]([O-])/C=C\CCBr   energy change -17.6 ± 0.6 kcal/mol; barrier 41.0 ± 0.6 kcal/mol
  C=C/C=C\Br.O=NO   energy change -3.3 ± 0.6 kcal/mol; barrier 44.7 ± 0.6 kcal/mol
  C=CCC(Br)[N+](=O)[O-]   energy change -15.0 ± 0.6 kcal/mol; barrier 49.6 ± 0.6 kcal/mol


C=C/C=C/CCO.CC(=O)O
  CC(=O)OC(C)/C=C/CCO   energy change -12.6 ± 0.4 kcal/mol; barrier 36.3 ± 0.5 kcal/mol
  CC(=O)OCC/C=C/CCO   energy change -9.8 ± 0.4 kcal/mol; barrier 43.3 ± 0.4 kcal/mol
  CC(=O)C(/C=C\CO)CCO   energy change +2.0 ± 0.5 kcal/mol; barrier 70.7 ± 0.5 kcal/mol
  O=C(O)CCC/C=C/CCO   energy change -18.3 ± 0.5 kcal/mol; barrier 83.0 ± 0.6 kcal/mol


N=CCOC(=O)OCN
  C=N.N=CCOC(=O)O   energy change +18.4 ± 0.6 kcal/mol; barrier 25.9 ± 0.6 kcal/mol
  N=CCO.O=C1NCO1   energy change +24.5 ± 0.6 kcal/mol; barrier 69.4 ± 0.6 kcal/mol
  N=CCOC1(O)NCO1   energy change +30.4 ± 0.6 kcal/mol; barrier 70.7 ± 0.6 kcal/mol
  NCO.O=C1N=CCO1   energy change +11.1 ± 0.6 kcal/mol; barrier 72.8 ± 0.6 kcal/mol
  C=CNOC(=O)OCN   energy change +36.4 ± 0.6 kcal/mol; barrier 73.0 ± 0.6 kcal/mol
  C=C=N.NCOC(=O)O   energy change +15.5 ± 0.6 kcal/mol; barrier 92.2 ± 0.7 kcal/mol


C=C(C)P(C)C.CBC
  CB(C)CC(C)P(C)C   energy change -31.0 ± 0.6 kcal/mol; barrier 1.2 ± 0.6 kcal/mol